Calculated reactions, lowest barriers found (gas phase, no zero-point energy; reactants and products apart; closed-shell steps only; from a machine-learned potential)

From C=C(CC)C(=C)/C(CF)=N/O
1. C=C(CC)C(=C)C(=C)N=O.F; barrier 45.7 ± 0.8 kcal/mol, reaction energy 23.9 ± 0.8 kcal/mol  (loss of hydrogen fluoride)
2. C=C(CC)[C@@]1(C)/C(=N/O)[C@@H]1F; barrier 69.2 ± 2.1 kcal/mol, reaction energy 23.1 ± 0.8 kcal/mol
3. C=C(CC)C(=C)C(CF)N=O; barrier 79.3 ± 0.8 kcal/mol, reaction energy 18.3 ± 0.8 kcal/mol  ([1,3] hydrogen shift)

From CC(=N)SCO.NCC(=O)CF
1. CC(N)(O/C(=C/F)CN)SCO; barrier 39.5 ± 0.8 kcal/mol, reaction energy 5.4 ± 0.8 kcal/mol  (addition)
2. N=C(CC(O)(CN)CF)SCO; barrier 83.1 ± 0.9 kcal/mol, reaction energy -12.2 ± 0.8 kcal/mol  (addition)

From CCP(C)/C=C(\C)CO
1. C/P=C/C(C)CO.C=C; barrier 55.6 ± 0.6 kcal/mol, reaction energy 32.8 ± 0.6 kcal/mol  (loss of ethylene)
2. C.C=C(/C=P/CC)CO; barrier 74.7 ± 0.6 kcal/mol, reaction energy 23.7 ± 0.6 kcal/mol  (loss of methane)
3. C=C(/C=P/C)CO.CC; barrier 76.0 ± 0.6 kcal/mol, reaction energy 25.2 ± 0.6 kcal/mol  (loss of ethane)
4. C/C=C/P(C)CC.C=O; barrier 79.4 ± 2.1 kcal/mol, reaction energy 20.1 ± 0.6 kcal/mol  (loss of formaldehyde)
5. C=C(/C=P\C)CO.CC; barrier 80.3 ± 0.7 kcal/mol, reaction energy 27.4 ± 0.6 kcal/mol  (loss of ethane)
6. C.CC/P=C/C(C)=C/O; barrier 89.7 ± 0.6 kcal/mol, reaction energy 16.5 ± 0.6 kcal/mol  (loss of methane)
7. C/P=C/C(C)=C\O.CC; barrier 91.6 ± 0.6 kcal/mol, reaction energy 18.6 ± 0.6 kcal/mol  (loss of ethane)
8. CP1CCC(C)(CO)C1; barrier 97.0 ± 0.6 kcal/mol, reaction energy -16.2 ± 0.6 kcal/mol
9. C[C@@H](CO)[C@@H]1CCP1C; barrier 102.1 ± 0.6 kcal/mol, reaction energy 2.7 ± 0.6 kcal/mol